Loss of ethane, calculated (gas phase, electronic energies; products apart; closed-shell steps only; from a machine-learned potential)

barrier, reaction energy in kJ/mol
[BH3-][OH+]CC>>BO.CC  257 ± 2  -149 ± 1
CCC(S)(C=C=O)B(C)S>>CB(S)C(=S)C=C=O.CC  305 ± 3  48 ± 3
CC/C(N)=C(\O)CC>>CC.CCC(N)=C=O  387 ± 2  93 ± 2
CC[Si](C)(C)C#N>>C=[Si](C)C#N.CC  408 ± 2  234 ± 2
CC[C@@](C)(O)O[C@@H](C)P>>CC.CC(=O)OC(C)P  335 ± 3  -14 ± 3
CCC1(F)NCC(=S)C1=O>>CC.O=C1C(=S)CN=C1F  462 ± 3  88 ± 3
CC/C(N)=C(\O)CC>>CC.CCC(=N)[C]O  417 ± 2  250 ± 2